Loss of ketene: 5 computed examples (gas phase, no zero-point energy; closed-shell steps only; ±0.7 kcal/mol)

barrier in kcal/mol
CC(=O)N/N=C(\CN)OCCl>>C=C=O.NC/C(=N\N)OCCl  78.5
C=C(O)C(C)(Cl)COC>>C=C=O.COCC(C)Cl  95.4
C=C(O)C(=C=C(C)Cl)C(C)C>>C=C=O.CC(C)C#CC(C)Cl  57.4
CC(=O)N(CO)CF>>C=C=O.OCNCF  80.1
C=C(OC)OC(C)=S>>C=C=O.COC(C)=S  50.9